Lowest calculated barriers found (electronic energies, gas phase; products apart; closed-shell steps only; ±0.9 kcal/mol)

**N#CC(O)([SiH3])CCc1ccccc1**
1. N#C[C@]1([SiH3])CC[C@@]2(C=CC=CC2)O1; barrier 66.3 kcal/mol; energy change +23.1 kcal/mol
2. N#C[C@]1([SiH3])CC[C@@H]2C=CC=C[C@H]2O1; barrier 78.6 kcal/mol; energy change +22.8 kcal/mol

**CCCC(O)(C#N)c1ccncc1**
1. CCCC(=O)c1ccncc1.[C-]#[NH+]; barrier 82.5 kcal/mol; energy change +27.0 kcal/mol
2. CCCC(=O)C#N.c1ccncc1; barrier 93.2 kcal/mol; energy change +15.8 kcal/mol